Substituent effects on [R]CC(=O)F with acetic acid, computed (electronic energies, gas phase; relative to separate molecules; lowest routes found; machine-learned potential, ±0.6 kcal/mol)

R = bromo: CC(=O)O.O=C(F)CBr → CC(=O)OC(=O)CBr.F

barrier, kcal/mol
CC(=O)O.O=C(F)CBr → CC(=O)OC(=O)CBr.F: 40.3
CC(=O)O.N#CCCC(=O)F → CC(=O)OC(=O)CCC#N.F: 43.3
CC(=O)O.O=C(F)CS → CC(=O)OC(=O)CS.F: 37.8
CC(=O)F.CC(=O)O → CC(=O)OC(C)=O.F: 19.6
CC(=O)O.O=C(F)CC(F)(F)F → CC(=O)OC(=O)CC(F)(F)F.F: 44.9